Loss of acetone, calculated barrier and reaction energy (gas phase, electronic energies; products apart; closed-shell steps only; machine-learned potential)

barrier, reaction energy in kJ/mol
CC(=N)CNC(C)(C)O → CC(=N)CN.CC(C)=O: 165 ± 3, 42 ± 3
C=CN1OC1(C)C → C1=NC1.CC(C)=O: 132 ± 9, -31 ± 2
COC(C)(O)CC(C)=O → CC(C)=O.COC(C)=O: 275 ± 2, -1 ± 2
CC(C)(O)/C=C/O → C=CO.CC(C)=O: 314 ± 1, 37 ± 1
CC(C)OC(C)(C)C=C=O → CC(C)=O.CC(C)C=C=O: 330 ± 9, 14 ± 2
CC(C)OC(C)(C)C=C=O → CC(C)=CC=O.CC(C)=O: 194 ± 2, -4 ± 2